Reactions found by calculation (electronic energies, gas phase; reactants and products apart; ±0.04 eV)

CC#CC1=C[C:1](=[O:2])OC1=O.[O+](=[CH2:3])[O-:4] → CC#CC1=C[C:1]2(OC1=O)[O:2][CH2:3]O[O:4]2 ([3+2] cycloaddition): formed C1–O4, O2–C3; ΔE -1.86 eV; Ea = -0.21 eV

CC#C[C:2]1=[CH:1]C(=O)OC1=O.[O+](=[CH2:3])[O-:4] → CC#C[C@:2]12C(=O)OC(=O)[C@H:1]1[CH2:3]O[O:4]2 ([3+2] cycloaddition): formed C1–C3, C2–O4; ΔE -2.41 eV; Ea = -0.10 eV

C=[O+:3][O-:4].CC#C[C:2]1=[CH:1]C(=O)OC1=O → C=[O:3].CC#C[C@:2]12C(=O)OC(=O)[C@H:1]1[O:4]2 (exchange): broken O3–O4; formed C1–O4, C2–O4; ΔE -2.82 eV; Ea = 0.21 eV

C=[O+:3][O-:4].C[C:2]#[C:1]C1=CC(=O)OC1=O → C=[O:3].C[C:2]1=[C:1](C2=CC(=O)OC2=O)[O:4]1 (exchange): broken O3–O4; formed C1–O4, C2–O4; ΔE -2.26 eV; Ea = 0.43 eV

CC#CC1=CC(=O)[O:2][C:1]1=O.[O+](=[CH2:3])[O-:4] → CC#C/C1=C/C(=O)[O:2][CH2:3]O[O:4][C:1]1=O (two become one): broken C1–O2; formed C1–O4, O2–C3; ΔE -1.68 eV; Ea = 0.48 eV


C(=[O:3])[OH:4].NCC1=CC(=O)O[C:2]1=[O:1] → NCC1=CC(=O)O[C:2]1([OH:1])[O:3]C=[O:4] (addition): broken O4–H5; formed O1–H5, C2–O3; ΔE -0.02 eV; Ea = 0.70 eV

NC[C:2]1=[CH:1]C(=O)OC1=O.O=[CH:3]O → NC[C@@H:2]1C(=O)OC(=O)[C@H:1]1[C:3](=O)O (addition): broken C3–H4; formed C1–C3, C2–H4; ΔE -1.08 eV; Ea = 3.44 eV


C(=[O:3])[OH:4].O=C1O[C:1](=[O:2])C=C1C(F)(F)F → O=C1O[C:1]([OH:2])([O:3]C=[O:4])C=C1C(F)(F)F (addition): broken O4–H5; formed C1–O3, O2–H5; ΔE -0.09 eV; Ea = 0.68 eV

C(=[O:3])[OH:4].O=C1OC(=O)[C:2](C(F)(F)F)=[CH:1]1 → O=C1OC(=O)[C@H:2](C(F)(F)F)[C@H:1]1[O:3]C=[O:4] (addition): broken O4–H5; formed C1–O3, C2–H5; ΔE -0.52 eV; Ea = 1.32 eV

C(=[O:3])[OH:4].O=C1OC(=O)[C:2](C(F)(F)F)=[CH:1]1 → O=C1OC(=O)[C:2](C(F)(F)F)([O:3]C=[O:4])[CH2:1]1 (addition): broken O4–H5; formed C1–H5, C2–O3; ΔE -0.49 eV; Ea = 1.52 eV

O=C1C=C(C(F)(F)F)[C:2](=[O:1])O1.O=C[OH:3] → O=C[O:3][C:2]1([OH:1])OC(=O)C=C1C(F)(F)F (addition): broken O3–H4; formed O1–H4, C2–O3; ΔE -0.06 eV; Ea = 2.01 eV


C(=[O:3])[OH:4].CS[C:2]1=[CH:1]C(=O)OC1=O → CS[C:2]1([O:3]C=[O:4])C(=O)OC(=O)[CH2:1]1 (addition): broken O4–H5; formed C1–H5, C2–O3; ΔE -0.36 eV; Ea = 1.47 eV

C(=[O:3])[OH:4].CS[C:2]1=[CH:1]C(=O)OC1=O → CS[C@H:2]1C(=O)OC(=O)[C@@H:1]1[O:3]C=[O:4] (addition): broken O4–H5; formed C1–O3, C2–H5; ΔE -0.21 eV; Ea = 1.69 eV